Calculated relative energies of isomers, kcal/mol (electronic energies, gas phase; best shapes found; machine-learned potential, ±0.5 kcal/mol)

| isomer | energy |
|---|---|
| O=C(O)CCC(=O)O[O-] | 0 |
| O=C(O)C/C=C(\[O-])OO | 5 |
| O=C(C/C=C(/[O-])O)OO | 5 |
| O=C1OOCCC1([O-])O | 21 |

| isomer | energy |
|---|---|
| C=C/C(=C/C)CCC=N | 0 |
| C=C/C(=C\C)CCC=N | 1 |
| CC1CC=C1CCC=N | 8 |
| CCCC=C=CCC=N | 15 |

| isomer | energy |
|---|---|
| O=C(Br)CN[SiH3] | 0 |
| O/C(CBr)=N/[SiH3] | 1 |
| OC1(Br)CN1[SiH3] | 29 |
| [CH2-]/[N+]([SiH3])=C(\O)Br | 57 |

| isomer | energy |
|---|---|
| CC1=C([O-])CC(=O)O1 | 0 |
| CC#CCC(=O)O[O-] | 90 |
| CC1=[C-]CC(=O)OO1 | 97 |
| CC#CCC1([O-])OO1 | 98 |

| isomer | energy |
|---|---|
| C=C(CCO)C(C)=O | 0 |
| C/C(=C\C=O)CCO | 4 |
| C=C1CCOCC1O | 5 |
| C=C(CC=O)CCO | 8 |
| C=C1CCOC1CO | 10 |
| OCCC1=CCOC1 | 10 |
| C=C(CCO)C1CO1 | 29 |
| C[C@]1([C@H]2CO2)CCO1 | 34 |

| isomer | energy |
|---|---|
| CSC1=NC(C)(C)NCC1 | 0 |
| CSC(=N)CCN=C(C)C | 12 |
| CSC(CC=N)N=C(C)C | 19 |
| C=NC(C)(C)NC(=C)SC | 28 |

| isomer | energy |
|---|---|
| N#CCCF | 0 |
| CC(F)C#N | 2 |
| [C-]#[N+]C(C)F | 20 |
| N=C=CCF | 26 |
| C=C=NCF | 28 |
| N=C1CC1F | 44 |
| FN=C1CC1 | 75 |

| isomer | energy |
|---|---|
| C=C/N=C/CC | 0 |
| C=CCCC=N | 1 |
| C/C=N/C1CC1 | 7 |
| C=CCNC=C | 8 |
| C=CNC1CC1 | 13 |
| C=C[NH2+]C1[CH-]C1 | 91 |

| isomer | energy |
|---|---|
| C=NC1=C(C)CC(Cl)N(C)C1 | 0 |
| C=C1CC(Cl)N(C)C/C1=N/C | 2 |
| C=N[C@]1(Cl)CN(C)C=C[C@H]1C | 3 |

| isomer | energy |
|---|---|
| O=C(CCO)O[O-] | 0 |
| [O-]/C(=C/CO)OO | 13 |
| [O-]C1(OO)CCO1 | 25 |